Partners for NC1CS1: lowest calculated barriers found (electronic energies, gas phase; relative to separate molecules; machine-learned potential)

| partner | products | barrier (kcal/mol) | reaction energy (kcal/mol) |
|---|---|---|---|
| hydroxyborane | NC1CS[BH2-][OH+]1 | 9 ± 1 | -7 ± 1 |
| nitric acid | [NH3+]C([S-])CO[N+](=O)[O-] | 20 ± 1 | 7 ± 1 |
| water | NC(O)CS | 24 ± 1 | -15 ± 1 |
| 2-methoxybutadiene | CO/C(C)=C\CSCC=N | 30 ± 1 | -21 ± 1 |
| methyl vinyl ether | CO[C@@H]1C[C@@H](N)CS1 | 32 ± 1 | -38 ± 1 |
| hydrogen bromide | NC(S)CBr | 45 ± 1 | -18 ± 1 |
| 1-methoxybutadiene | C=CC(COC)S/C=C/N | 45 ± 1 | -16 ± 1 |
| hydrogen sulfide | NCCSS | 48 ± 2 | -20 ± 1 |
| trimethylamine | CN(C)CC(N)CS | 49 ± 1 | -22 ± 1 |
| pyrrole | NC(S)Cc1ccc[nH]1 | 54 ± 2 | -25 ± 1 |
| hydrogen cyanide | N=CNC1CS1 | 55 ± 1 | -13 ± 1 |